Calculated start, saddle point and product (gas phase, electronic energies; ±0.5 kcal/mol)

CC/N=C(/C#CO)CS → CCNC(=C=C=O)CS ([1,5] hydrogen shift)

Reactant (Å):
C 0.3 2.2 1.5
C 1.2 1.1 0.9
N 0.4 -0.1 1.0
C -0.1 -0.6 -0.1
C -0.8 -1.8 0.0
C -1.5 -2.9 -0.0
O -2.2 -4.0 -0.0
C -0.1 0.1 -1.4
S 1.4 -0.5 -2.3
H 0.9 3.2 1.6
H -0.5 2.4 0.9
H 0.0 2.0 2.5
H 2.1 1.0 1.5
H 1.5 1.4 -0.1
H -2.1 -4.4 0.8
H -0.1 1.1 -1.4
H -1.0 -0.3 -2.0
H 1.1 0.0 -3.5

Transition state (Å), 31 kcal/mol above it:
C -0.0 1.4 1.8
C 0.8 0.4 1.1
N 0.0 -0.7 0.5
C -0.4 -0.7 -0.7
C -1.2 -1.8 -1.1
C -1.4 -2.6 -0.2
O -1.2 -2.9 1.1
C -0.0 0.4 -1.7
S 1.6 -0.1 -2.5
H 0.6 2.1 2.3
H -0.7 1.9 1.1
H -0.6 0.9 2.6
H 1.5 -0.1 1.7
H 1.4 0.9 0.3
H -0.6 -2.0 1.2
H 0.1 1.4 -1.3
H -0.8 0.4 -2.5
H 1.6 0.9 -3.5

Product (Å), at -26 kcal/mol:
C 0.1 1.7 1.6
C 1.0 0.6 1.0
N 0.3 -0.6 0.7
C -0.4 -0.8 -0.5
C -1.2 -1.9 -0.6
C -1.7 -3.0 -0.0
O -2.2 -3.9 0.4
C -0.2 0.1 -1.6
S 1.4 -0.3 -2.4
H 0.7 2.6 1.8
H -0.7 2.0 0.9
H -0.3 1.4 2.5
H 1.8 0.3 1.7
H 1.5 1.0 0.1
H 0.1 -1.2 1.4
H -0.2 1.1 -1.3
H -1.0 -0.1 -2.3
H 1.4 0.7 -3.3

Bond lengths, start to saddle to product (Å; atoms in order): O7–H15 0.96, 1.09, 3.67; N3–H15 4.97, 1.60, 1.01


C#CCOC(O)=C=O → C=C=CC(=O)C(=O)O ([3,3] sigmatropic shift)

Reactant (Å):
C 0.6 1.1 -2.0
C 0.8 0.1 -1.3
C 1.0 -1.0 -0.3
O -0.2 -1.3 0.4
C -0.8 -0.2 1.1
O -0.0 0.4 2.1
C -2.0 0.2 0.8
O -3.1 0.5 0.5
H 0.5 1.9 -2.6
H 1.2 -1.9 -0.9
H 1.8 -0.8 0.3
H 0.4 1.1 1.7

Transition state (Å), 15 kcal/mol above it:
C -0.1 1.0 -1.3
C 0.8 0.1 -1.2
C 1.1 -1.0 -0.4
O -0.1 -1.3 0.6
C -0.7 -0.2 1.0
O -0.1 0.6 1.9
C -1.6 0.5 0.2
O -2.7 0.8 -0.1
H -0.5 1.8 -1.7
H 1.1 -2.0 -0.9
H 2.0 -0.9 0.2
H 0.8 0.8 1.6

Product (Å), at -60 kcal/mol:
C -0.4 0.6 -1.1
C 0.7 -0.1 -1.3
C 1.8 -0.8 -1.4
O -0.5 -1.3 1.2
C -0.7 -0.1 1.3
O -0.6 0.6 2.4
C -1.2 0.8 0.1
O -2.1 1.5 0.3
H -0.9 1.2 -2.0
H 1.7 -1.8 -1.7
H 2.7 -0.3 -1.2
H -0.4 -0.0 3.1

Changing bonds at start, saddle and product (Å; atoms numbered as listed): C3–O4 1.43, 1.65, 3.50; C1–C7 3.87, 2.18, 1.47